[1,5] hydrogen shift: 7 computed examples (electronic energies, gas phase; closed-shell steps only; ±2 kJ/mol)

(barrier, reaction energy; kJ/mol)
- N/C=C1/CCOSC(O)C1=O → N=CC1=C(O)C(O)SOCC1: 58, 48
- C=C=C(C)/C(C)=C(/F)S → C=C/C(C)=C(/C)C(F)=S: 69, -84
- CC1=C(N)[SiH](N)C=N1 → CC1=NC[Si](N)=C1N: 162, 68
- N[C@H]1C=CC(=O)[C@H]1O → NC1=CC=C(O)C1O: 378, 47
- C=C=C(C=C)C(N)=O → C#C/C(C=C)=C(/N)O: 211, 66
- OC=C=C(F)C(=S)Br → OC#C/C(F)=C(\S)Br: 155, 43
- CC1=CC=C(N)C1 → CC1C=CC(N)=C1: 141, 7